Computed reactions, easiest found (electronic energies, gas phase; reactants and products apart; ±0.6 kcal/mol)

# Cc1ccc(C(=O)C(N)=O)cc1
1. Cc1ccc(C(=O)C(=N)O)cc1; barrier 49.2 kcal/mol; energy change 14.3 kcal/mol  ([1,3] hydrogen shift)


# C#CCCC=C=O.Oc1ccccc1
1. C=C(CCC=C=O)Oc1ccccc1; barrier 51.9 kcal/mol; energy change -30.0 kcal/mol  (addition)


# CSC(C)=C=O.[SiH4]
1. CSC(C)([SiH3])C=O; barrier 30.5 kcal/mol; energy change -29.8 kcal/mol  (addition)
2. CS/C(C)=C\O[SiH3]; barrier 30.9 kcal/mol; energy change -42.2 kcal/mol  (addition)
3. CS/C(C)=C(\O)[SiH3]; barrier 76.9 kcal/mol; energy change -19.8 kcal/mol  (addition)


# Cc1[nH]c(=O)sc1C
1. Cc1nc(O)sc1C; barrier 50.0 kcal/mol; energy change 8.7 kcal/mol  ([1,3] hydrogen shift)
2. CC(=N)C(C)=S.[C-]#[O+]; barrier 61.5 kcal/mol; energy change 37.8 kcal/mol  (retro-[4+1] cycloaddition)
3. C/C(S)=C(\C)N=C=O; barrier 68.3 kcal/mol; energy change 21.2 kcal/mol
4. CC(=S)C(C)N=C=O; barrier 69.1 kcal/mol; energy change 22.6 kcal/mol
5. CC(=S)/C(C)=N\C=O; barrier 75.5 kcal/mol; energy change 37.8 kcal/mol


# C=C=C/C(S)=C(/C)N
1. C=C/C=C(/S)C(C)=N; barrier 24.6 kcal/mol; energy change -13.0 kcal/mol  ([1,5] hydrogen shift)
2. Cc1cc(S)c(C)[nH]1; barrier 54.1 kcal/mol; energy change -46.2 kcal/mol
3. C=C/C=C(/S)C(=C)N; barrier 56.9 kcal/mol; energy change -11.8 kcal/mol  ([1,5] hydrogen shift)
4. C=C=CC(=S)C(C)N; barrier 60.4 kcal/mol; energy change 0.5 kcal/mol  ([1,3] hydrogen shift)


# C/C=N/CON.C=NC(=C)N=C
1. C=NC(CC(C)/N=C\ON)N=C; barrier 32.6 kcal/mol; energy change -26.2 kcal/mol  (addition)
2. C=NC(=C)NCNOC/N=C/C; barrier 38.1 kcal/mol; energy change -20.3 kcal/mol  (addition)